Computed reactions, easiest found (gas phase, no zero-point energy; relative to the pair in contact; products in contact; machine-learned potential, ±0.6 kcal/mol)

Start: C=CC(F)(F)F.CC#[O+]

| product | barrier (kcal/mol) | reaction energy (kcal/mol) |
|---|---|---|
| C=C[C+](F)F.CC(=O)F | 18.6 | 7.1 |
| C=C=[O+]CCC(F)(F)F | 43.9 | 23.7 |
| C=C=[O+]C(C)C(F)(F)F | 45.2 | 28.5 |
| [O+]#CCCCC(F)(F)F | 56.5 | -18.2 |

Start: C=Cc1ccc(F)cc1.C[O-]

| product | barrier (kcal/mol) | reaction energy (kcal/mol) |
|---|---|---|
| C=Cc1[c-]cc(F)cc1.CO | 6.4 | 6.1 |
| CO.[CH-]=Cc1ccc(F)cc1 | 12.8 | 12.3 |